Calculated relative energies of isomers, kcal/mol (gas phase, no zero-point energy; best shapes found; ±0.6 kcal/mol)

CCC(C)(Cl)CC=N  0.0
CCC(C)(Cl)/C=N/C  3.5
CC[C@@](C)(Cl)[C@H]1CN1  14.4
[CH2-]/[NH+]=C/C(C)(Cl)CC  36.3

CB1NC(=O)OC1C  0.0
CB1NC(=O)CC1O  10.2
CB(N=C=O)C(C)O  22.2
CB1N=C(O)CC1O  34.2
CB(OC#N)C(C)O  42.1